Easiest reactions found, calculated (electronic energies, gas phase; relative to separate molecules; products apart, ions in contact; machine-learned potential)

C/C=C(/N)P.CPC(C)=C=N
* CP[C@@](C)(C#N)[C@H](C)[C@H](N)P, Ea = 106 ± 3 kJ/mol; energy change -161 ± 3 kJ/mol  (addition)
* CP[C@@](C)(C=N)[C@@H](C)C(=N)P, Ea = 176 ± 3 kJ/mol; energy change -108 ± 3 kJ/mol  (addition)

* * *

CC1(SC2(Cl)CO2)CC1
* CC1(SC(=O)CCl)CC1, Ea = 194 ± 3 kJ/mol; energy change -131 ± 3 kJ/mol
* C=C1CC1.SC1(Cl)CO1, Ea = 327 ± 3 kJ/mol; energy change 160 ± 3 kJ/mol
* CC1=CC1.SC1(Cl)CO1, Ea = 354 ± 3 kJ/mol; energy change 208 ± 3 kJ/mol

* * *

CO/C(C)=C(/N)SN
* COC(C)C(N)=S=N, Ea = 197 ± 2 kJ/mol; energy change 55 ± 2 kJ/mol  ([1,4] hydrogen shift)
* COC(C)=C=[NH2+].N[S-], Ea = 264 ± 9 kJ/mol; energy change 249 ± 9 kJ/mol  (dissociation)
* COC(C)C(=N)SN, Ea = 305 ± 2 kJ/mol; energy change -37 ± 2 kJ/mol
* C=C=C(N)SN.CO, Ea = 327 ± 2 kJ/mol; energy change 131 ± 2 kJ/mol  (loss of methanol)

* * *

C[C@@H]([C@H](N)Cl)[C@@](C)(N)O
* C[C@@H](C=N)[C@@](C)(N)O.Cl, Ea = 104 ± 3 kJ/mol; energy change 57 ± 3 kJ/mol  (loss of hydrogen chloride)
* CC(=O)[C@@H](C)[C@H](N)Cl.N, Ea = 166 ± 3 kJ/mol; energy change 31 ± 3 kJ/mol  (loss of ammonia)
* CC(=N)[C@@H](C)[C@H](N)Cl.O, Ea = 217 ± 3 kJ/mol; energy change 42 ± 3 kJ/mol  (loss of water)
* C/C(O)=C(\C)C(N)Cl.N, Ea = 285 ± 3 kJ/mol; energy change 64 ± 3 kJ/mol  (loss of ammonia)

* * *

O=CC1=C=C(Cl)CNC1
* C=C(C#CCl)C=O.C=N, Ea = 155 ± 3 kJ/mol; energy change 91 ± 3 kJ/mol  (retro-[4+2] cycloaddition)
* C=NCC(C#CCl)C=O, Ea = 213 ± 3 kJ/mol; energy change 22 ± 3 kJ/mol
* OC1C2=C1C(Cl)=CNC2, Ea = 252 ± 3 kJ/mol; energy change 48 ± 3 kJ/mol
* Cl.O=CC1=CNCC#C1, Ea = 309 ± 3 kJ/mol; energy change 106 ± 3 kJ/mol  (loss of hydrogen chloride)
* Cl.O=CC1=C=C=CNC1, Ea = 328 ± 9 kJ/mol; energy change 148 ± 3 kJ/mol  (loss of hydrogen chloride)

* * *

COC(=O)/C=C\[N+](=O)[O-].[CH2-][S+](C)C
* C=O.COC(=O)/C=C\N=O.CSC, Ea = 82 ± 4 kJ/mol; energy change -161 ± 4 kJ/mol  (loss of formaldehyde)

* * *

BN1CC=C=C(C)[C@@]12C[C@@H]2C
* BN1CC=CC(C)=C1CC=C, Ea = 157 ± 3 kJ/mol; energy change -199 ± 3 kJ/mol
* BN1CC#CC(C)=C1CCC, Ea = 323 ± 3 kJ/mol; energy change 35 ± 3 kJ/mol
* BN1CC=C=C(C)C1(C)C=C, Ea = 340 ± 9 kJ/mol; energy change -16 ± 3 kJ/mol

* * *

CC(O)C(=S)Br.CC1(Cl)BC1
* C=C(Cl)C[BH2-][OH+]C(C)C(=S)Br, Ea = 58 ± 3 kJ/mol; energy change -130 ± 3 kJ/mol

* * *

SSC1=CCC1S
* C=C/C(=C/S)SS, Ea = 117 ± 2 kJ/mol; energy change -38 ± 2 kJ/mol  (ring opening)
* SS[C@@]12CC[C@@H]1S2, Ea = 216 ± 2 kJ/mol; energy change -8 ± 2 kJ/mol
* S.S=C1C=CC1S, Ea = 279 ± 2 kJ/mol; energy change 87 ± 2 kJ/mol  (loss of hydrogen sulfide)
* C/C=C(\C=S)SS, Ea = 281 ± 2 kJ/mol; energy change -40 ± 2 kJ/mol

* * *

C=CC(=C)C(CC)CC
* CCC(CC)C1=CCC1, Ea = 183 ± 2 kJ/mol; energy change 33 ± 2 kJ/mol  (ring closure (ring of 4))
* C/C=C1\CCCC1CC, Ea = 293 ± 8 kJ/mol; energy change -68 ± 2 kJ/mol
* C=C[C@@]1(C)[C@H](C)[C@H]1CC, Ea = 319 ± 8 kJ/mol; energy change 28 ± 2 kJ/mol

* * *

CN(C)NC#N.C[SiH2]C(F)=S
* C[SiH2]C(F)(S)N=C=NN(C)C, Ea = 96 ± 3 kJ/mol; energy change -27 ± 3 kJ/mol  (addition)
* C[SiH2]C(F)(S)N(C#N)N(C)C, Ea = 122 ± 3 kJ/mol; energy change -61 ± 3 kJ/mol  (addition)
* C[SiH2]C(F)SN=C=NN(C)C, Ea = 126 ± 3 kJ/mol; energy change 7 ± 3 kJ/mol  (addition)
* C/[SiH]=C(/F)SC(=N)NN(C)C, Ea = 146 ± 3 kJ/mol; energy change 21 ± 3 kJ/mol  (addition)
* C[SiH2]N([C]NN(C)C)C(F)=S, Ea = 169 ± 3 kJ/mol; energy change -50 ± 3 kJ/mol

* * *

C/C=C(\F)CC.CCS/C=C/Cl
* C/C=C(/F)[C@@H](C)[C@H](CCl)SCC, Ea = 160 ± 4 kJ/mol; energy change -94 ± 4 kJ/mol  (addition)